Calculated reactions, lowest barriers found (gas phase, no zero-point energy; products apart; closed-shell steps only; from a machine-learned potential)

From C=C(CO)/C(=C\O)CO
- C/C(CO)=C(\C=O)CO: ΔE -16 ± 2 kJ/mol, barrier 119 ± 2 kJ/mol  ([1,5] hydrogen shift)
- C=C(/C=C\O)CO.C=O: ΔE 83 ± 2 kJ/mol, barrier 315 ± 2 kJ/mol  (loss of formaldehyde)

From C=C1C(F)=CCNC1C
- C=CC(=C)/C(F)=C\CN: ΔE 78 ± 3 kJ/mol, barrier 309 ± 3 kJ/mol
- C[C@]12C[C@H]1NCC=C2F: ΔE 45 ± 3 kJ/mol, barrier 316 ± 9 kJ/mol
- C=CC(F)C(=C)C(C)=N: ΔE 39 ± 3 kJ/mol, barrier 376 ± 3 kJ/mol
- C=C/C(F)=C\C/N=C/C: ΔE 66 ± 3 kJ/mol, barrier 439 ± 3 kJ/mol

From CC1=C[C@H]([C@H](C)O)CCC1
- CC1C=CCCC1.CC=O: ΔE 69 ± 2 kJ/mol, barrier 203 ± 2 kJ/mol  (loss of acetaldehyde)
- C=CO.CC1C=CCCC1: ΔE 108 ± 2 kJ/mol, barrier 280 ± 2 kJ/mol
- C.CC1=CC(C=O)CCC1: ΔE 48 ± 2 kJ/mol, barrier 370 ± 2 kJ/mol  (loss of methane)
- C.CC1=C/C(=C\O)CCC1: ΔE 60 ± 2 kJ/mol, barrier 458 ± 2 kJ/mol  (loss of methane)

From C/C(=C/C(O)=S)C(=O)O
- CC1=CC(=S)OC1(O)O: ΔE 17 ± 3 kJ/mol, barrier 163 ± 3 kJ/mol
- CC1=CC(=S)OC1=O.O: ΔE 24 ± 3 kJ/mol, barrier 187 ± 3 kJ/mol  (loss of water)
- CC1=CC(O)(S)OC1=O: ΔE 0 ± 3 kJ/mol, barrier 204 ± 3 kJ/mol
- C=C(C)C(=O)O.O=C=S: ΔE -45 ± 3 kJ/mol, barrier 250 ± 3 kJ/mol
- CC(=C=O)/C=C(/O)SO: ΔE 196 ± 3 kJ/mol, barrier 270 ± 3 kJ/mol  ([1,5] shift of a group)
- C=C(/C=C(\O)S)C(=O)O: ΔE 35 ± 3 kJ/mol, barrier 277 ± 3 kJ/mol  ([1,5] hydrogen shift)
- CC1(C(=O)O)CC(=O)S1: ΔE -42 ± 3 kJ/mol, barrier 290 ± 9 kJ/mol